Isomers, calculated energies in kcal/mol (gas phase, no zero-point energy; best shapes found; from a machine-learned potential)

| isomer | energy |
|---|---|
| CC/N=C/[C@](C)(Cl)[C@H](O)Cl | 0.0 |
| CC/N=C/C(Cl)(Cl)C(C)O | 4.7 ± 0.7 |
| CCN[C@H]1O[C@H](C)C1(Cl)Cl | 15.4 ± 0.7 |

| isomer | energy |
|---|---|
| CO/C(C)=C/C=C\O | 0.0 |
| C=C(C/C=C\O)OC | 1.6 ± 0.3 |
| CO[C@]1(C)C[C@H]1C=O | 3.7 ± 0.3 |
| C=C(C/C=C/O)OC | 4.5 ± 0.3 |

| isomer | energy |
|---|---|
| C[C@H]1C[C@H](N)C(=O)ON1 | 0.0 |
| C/C=C/C(N)C(=O)ON | 12.3 ± 0.6 |
| C/C=C/C(N)=C(\O)ON | 31.2 ± 0.6 |
| C=C[C@H]1[C@H](N)[C@@]1(O)ON | 46.5 ± 0.6 |
| C/C=[C-]/C([NH3+])C(=O)ON | 78.4 ± 0.6 |

| isomer | energy |
|---|---|
| CPC(C)C(N)=O | 0.0 |
| C/C=C(\N)OPC | 19.1 ± 0.5 |
| C/C=C(/[O-])[NH2+]PC | 47.8 ± 0.5 |